Isomers by computed energy, kJ/mol (electronic energies, gas phase; best shapes found; from a machine-learned potential)

C=C(C)C(=C)C#N  0
CC1=C(C#N)CC1  25 ± 2
C[C@]12C[C@]1(C#N)C2  103 ± 2
C=C1[C]NC=C1C  148 ± 2

---

CC1=CN=NC1  0
C=C1C=NNC1  10 ± 2
C=C(C)C=[N+]=[N-]  50 ± 2

---

C=C1CS[C@@H](CN(C)N)[C@H]1O  0
CN(N)CC1COC=CCS1  35 ± 3
C#CCSC(CO)CN(C)N  127 ± 3

---

COBC#CCN  0
COB/C=C1\CN1  41 ± 2
CO[BH-]=C=CC=[NH2+]  137 ± 9
C=[O+][BH-]=C=CCN  222 ± 9

---

C=C/C(C(=C)F)=C(\F)C=N  0
C=C/C(=C(/C)F)C1(F)C=N1  72 ± 3
C=C(F)/C(=C\C)C1(F)C=N1  86 ± 3
C[C@@]1(F)CC=C1[C@@]1(F)C=N1  103 ± 3

---

CC1=CCC(C#N)=C1N  0
CC1=CCC(=C=N)C1=N  111 ± 3
C/C=C/CC(=C=N)C#N  156 ± 3
CC1=CCC2(C=N2)C1=N  185 ± 3
CC1=C([NH-])C(C#[NH+])C=C1  312 ± 9
CC1=C([NH-])C(C#[NH+])=CC1  312 ± 9